Calculated reactions and barriers (gas phase, no zero-point energy; reactants and products apart; ±2 kJ/mol)

C[BH:4]C.N(=[CH2:1])[CH2:2][Br:3]>>C[B:4](C)[Br:3].N([CH3:1])=[CH2:2]
broken C2–Br3, B4–H5; formed C1–H5, Br3–B4
barrier 62 kJ/mol, energy change -137 kJ/mol

BrC[N:2]=[CH2:1].CB[CH3:3]>>CB[CH2:3][CH2:1][NH:2]CBr
broken C3–H4; formed C1–C3, N2–H4
barrier 320 kJ/mol, energy change -92 kJ/mol